Calculated reactions (gas phase, no zero-point energy; relative to separate molecules; closed-shell steps only)

C[C@@H]1C(=O)CC[C@:1]1([CH3:2])[NH2:3] → CC1C(=O)CC[C:1]1=[CH2:2].[NH3:3] (loss of ammonia): broken C1–N3, C2–H4; formed N3–H4; barrier 317 ± 3 kJ/mol

C[C@@H:1]1C(=O)CC[C@:2]1(C)[NH2:3] → C[C:1]1=[C:2](C)CCC1=O.[NH3:3] (loss of ammonia): broken C1–H4, C2–N3; formed N3–H4; barrier 366 ± 3 kJ/mol

C[C@@H]1C(=O)CC[C@:1]1([CH3:2])[NH2:3] → CC1C(=O)CC[C:1]1=[NH:3].[CH4:2] (loss of methane): broken C1–C2, N3–H4; formed C2–H4; barrier 369 ± 9 kJ/mol

C[C@@H]1C(=O)[CH2:1][CH2:2][C@:3]1(C)[NH2:4] → CC(C(=O)[CH:1]=[CH2:2])[C-:3](C)[NH3+:4] (rearrangement): broken C1–H5, C2–C3; formed N4–H5; barrier 390 ± 3 kJ/mol

C[C@@H:1]1C(=O)CC[C@:2]1(C)[NH2:3] → C[CH2:1]C(=O)CC[C:2](C)=[NH:3] (rearrangement): broken C1–C2, N3–H4; formed C1–H4; barrier 404 ± 3 kJ/mol

C[C@@H]1C(=O)C[CH2:1][C@:2]1(C)[NH2:3] → CC(C(=O)C[CH3:1])[C:2](C)=[NH:3] (rearrangement): broken C1–C2, N3–H4; formed C1–H4; barrier 412 ± 3 kJ/mol

CCC(C)(CO)C[CH2:1][CH2:2][F:3] → CCC(C)(CO)C[CH:1]=[CH2:2].[FH:3] (loss of hydrogen fluoride): broken C1–H4, C2–F3; formed F3–H4; barrier 266 ± 3 kJ/mol

CC[C:1](C)(CCCF)[CH2:2][OH:3] → CC[CH:1](C)CCCF.[CH2:2]=[O:3] (loss of formaldehyde): broken C1–C2, O3–H4; formed C1–H4; barrier 388 ± 3 kJ/mol

CC[C:1](C)([CH2:2][OH:3])[CH2:4]CCF → CC[C:1](C)([CH2:2][CH2:4]CCF)[OH:3] (rearrangement): broken C1–C4, C2–O3; formed C1–O3, C2–C4; barrier 407 ± 3 kJ/mol

CCC/C(=C/C=C/N)[CH:1]([NH2:2])[OH:3] → CCC/C(=C/C=C/N)[CH:1]=[NH:2].[OH2:3] (loss of water): broken C1–O3, N2–H4; formed O3–H4; barrier 209 ± 3 kJ/mol

C[C:1]1=C([SH:2])PC1.O[C:4](OCCl)=[CH2:3] → C[C@@:1]1([C@@:4](O)(OCCl)[CH3:3])CPC1=[S:2] (addition): broken S2–H5; formed C1–C4, H5–C3; barrier 75 ± 4 kJ/mol

C[C:1]1=[C:2](S)PC1.ClCOC(=[CH2:3])[OH:4] → C[C@H:1]1CP[C@:2]1(S)[CH2:3]C(OCCl)=[O:4] (addition): broken O4–H5; formed C1–H5, C2–C3; barrier 124 ± 4 kJ/mol

C[C:1]1=C(S)[PH:2]C1.O[C:4](OCCl)=[CH2:3] → C[C@@:1]1([C@@:4](O)(OCCl)[CH3:3])C[P:2]=C1S (addition): broken P2–H5; formed C1–C4, H5–C3; barrier 125 ± 4 kJ/mol

CC1=C(S)[PH:1]C1.O[C:3](OCCl)=[CH2:2] → CC1=C(S)[P:1]([C:3](O)(OCCl)[CH3:2])C1 (addition): broken P1–H4; formed P1–C3, H4–C2; barrier 201 ± 4 kJ/mol

C1=NCS[N:1]=N1.NC(N)=CC#[CH:2] → NC(=[NH2+])C=C=[CH:2][N:1]1[N-]C=NCS1 (addition): formed N1–C2; barrier 88 ± 4 kJ/mol

C1=[N:1]CS[N:2]=N1.NC(N)=C[C:4]#[CH:3] → NC(N)=C[C:4]1=[CH:3][N:2]2N=C[N:1]1CS2 ([4+2] cycloaddition): formed N1–C4, N2–C3; barrier 144 ± 4 kJ/mol

CN1NCC([SH:1])/[C:2]1=C\[NH2:3] → CN1NC[C@@H]([SH:1])[C@@H:2]1C=[NH:3] (rearrangement): broken S1–H4, N3–H5; formed S1–H5, C2–H4; barrier 170 ± 3 kJ/mol